Calculated relative energies of isomers, kcal/mol (electronic energies, gas phase; best shapes found; machine-learned potential, ±0.6 kcal/mol)

CN(C)CC(=O)SCN  0.0
CN(C)CC(=S)OCN  8.6
CN(C)CC1(O)NCS1  16.4
CN(C)/C=C(/O)SCN  18.3

CC1SC(C)(C)C1(C)C  0.0
C=C(C)C(C)SC(C)C  5.6
C=C(C)C(C)(C)C(C)S  8.3
C=CC(C)(C)C(C)(C)S  10.3

O=C1C[C@@H](CO)[C@@H](Br)S1  0.0
CC(=O)CC(=O)SCBr  5.3
O=CCCC(=O)SCBr  9.8
O=C(/C=C\CO)SCBr  21.4
O=C(CC1CO1)SCBr  33.1
O/C(=C/C1CO1)SCBr  50.6

COCC(=O)SCC(=O)O  0.0
COCC1(O)OC(=O)CS1  5.2
CO/C=C(/O)SCC(=O)O  17.3
COCC(=O)SC=C(O)O  24.1
CO/C=C1\OC(O)(O)CS1  24.3

C=CCSC(=O)Cc1ccccc1  0.0
C(=C1\OCCCS1)/c1ccccc1  7.8
C=CCOC(=S)Cc1ccccc1  13.6

CC/C(C)=C/CC#N  0.0
C=C(CC)CCC#N  0.3
C=C(CC)C(C)C#N  0.3
C=C1C=C(CC)CN1  3.3
C=C(CC)C1CC1=N  38.1